Computed reactions, easiest found (electronic energies, gas phase; reactants and products apart; machine-learned potential)

**BrCc1ccncc1.CBC**

| product | reaction energy (eV) | barrier (eV) |
|---|---|---|
| CB(C)C(Br)c1ccncc1.[H][H] | -0.04 ± 0.03 | 1.48 ± 0.03 |
| C.CBc1cnccc1CBr | -0.28 ± 0.03 | 1.57 ± 0.03 |
| CB[C@@H]1C(CBr)=CC=N[C@@H]1C | 0.27 ± 0.03 | 1.88 ± 0.03 |
| CB[C@@H]1C=NC=C[C@@]1(C)CBr | 0.38 ± 0.03 | 2.00 ± 0.04 |
| CCBBr.Cc1ccncc1 | -0.94 ± 0.03 | 2.34 ± 0.09 |
| CB(C)C1(CBr)C=CNC=C1 | -0.18 ± 0.03 | 2.51 ± 0.04 |

**BrCc1ccco1.CBC**

| product | reaction energy (eV) | barrier (eV) |
|---|---|---|
| CB(C)Br.Cc1ccco1 | -1.61 ± 0.03 | 1.52 ± 0.04 |
| CBC[C@@H]1C=C[C@@H](CBr)O1 | -0.14 ± 0.03 | 2.08 ± 0.03 |

**C=CCCBr.CBC**

| product | reaction energy (eV) | barrier (eV) |
|---|---|---|
| CB(C)CCCCBr | -1.43 ± 0.02 | 0.03 ± 0.02 |
| CB(C)C(C)CCBr | -1.49 ± 0.02 | 0.15 ± 0.02 |
| CBC(CC)CCBr | -1.03 ± 0.02 | 0.98 ± 0.02 |
| C.C=CC(BC)CBr | -0.09 ± 0.02 | 1.69 ± 0.02 |
| C=CCC.CB(C)Br | -1.52 ± 0.02 | 2.14 ± 0.03 |